Computed reactions, easiest found (gas phase, electronic energies; reactants and products apart; from a machine-learned potential, ±3 kJ/mol)

From CNC.N#CCC1=CC1
→ CN(C)C(=N)CC1=CC1: activation energy 192 kJ/mol, ΔE -60 kJ/mol
→ CNCC(=N)CC1=CC1: activation energy 384 kJ/mol, ΔE -36 kJ/mol

---

From CNC.O=C(O)CC1=CC1
→ CN(C)C(=O)CC1=CC1.O: activation energy 144 kJ/mol, ΔE -19 kJ/mol

---

From CNC.FC(F)(F)C1=CC1
→ C[NH+](C)C1C[C-]1C(F)(F)F: activation energy 46 kJ/mol, ΔE 5 kJ/mol
→ CNC[C@H]1C[C@@H]1C(F)(F)F: activation energy 169 kJ/mol, ΔE -240 kJ/mol